Computed reactions, easiest found (gas phase, electronic energies; relative to the pair in contact; products in contact; closed-shell steps only)

Reactant: CP(C)/C=C/C#N.[Br-]
Product: C/P=C\[CH-]C#N.CBr
Barrier: 44.0 ± 0.6 kcal/mol
Reaction energy: 36.4 ± 0.6 kcal/mol

Reactant: CP(C)/C=C/C#N.[Br-]
Product: C/P=C/[CH-]C#N.CBr
Barrier: 72.3 ± 0.6 kcal/mol
Reaction energy: 39.7 ± 0.7 kcal/mol

Reactant: N#C/C=C\CF.[CH2-]C#N
Product: CC#N.N#C/[C-]=C\CF
Barrier: 8.0 ± 0.6 kcal/mol
Reaction energy: -1.1 ± 0.6 kcal/mol

Reactant: N#C/C=C\CF.[CH2-]C#N
Product: CC#N.N#C/C=[C-]\CF
Barrier: 12.8 ± 0.6 kcal/mol
Reaction energy: 3.5 ± 0.6 kcal/mol

Reactant: C=C[O-].CC(=O)C/C=C\C#N
Product: C/C([O-])=C/C=C\C#N.C=CO
Barrier: 3.3 ± 0.8 kcal/mol
Reaction energy: -11.9 ± 0.8 kcal/mol

Reactant: C=C[O-].CC(=O)C/C=C\C#N
Product: C=COC(C)=O.C=C[CH-]C#N
Barrier: 16.1 ± 0.8 kcal/mol
Reaction energy: 7.3 ± 0.8 kcal/mol

Reactant: N#C/C=C/C1CC1.[Cl-]
Product: N#C[CH-]/C=C/CCCl
Barrier: 26.6 ± 0.6 kcal/mol
Reaction energy: 16.8 ± 0.6 kcal/mol

Reactant: N#C/C=C/C1CC1.[Cl-]
Product: N#C[CH-]/C=C\CCCl
Barrier: 49.0 ± 2.1 kcal/mol
Reaction energy: 17.5 ± 0.6 kcal/mol

Reactant: N#C/C=C/C1CC1.[Cl-]
Product: [CH2-]CC(Cl)/C=C/C#N
Barrier: 69.2 ± 2.1 kcal/mol
Reaction energy: 60.9 ± 0.6 kcal/mol

Reactant: N#C/C=C/C1CC1.[Cl-]
Product: Cl/C=C\C1CC1.[C-]#N
Barrier: 79.9 ± 0.6 kcal/mol
Reaction energy: 44.6 ± 0.6 kcal/mol

Reactant: N#C/C=C/C1CC1.[Cl-]
Product: C#CC1CC1.C#N.[Cl-]
Barrier: 90.5 ± 0.6 kcal/mol
Reaction energy: 36.3 ± 0.6 kcal/mol

Reactant: C[S-].N#C/C=C\CC#N
Product: CS.N#C/C=C\[CH-]C#N
Barrier: 7.5 ± 0.6 kcal/mol
Reaction energy: -5.4 ± 0.6 kcal/mol

Reactant: C[S-].N#C/C=C\CC#N
Product: CSC#N.[CH-]=CCC#N
Barrier: 51.8 ± 0.7 kcal/mol
Reaction energy: 49.1 ± 0.7 kcal/mol

Reactant: C=CC/C=C\C#N.[Cl-]
Product: C=CCl.C=C[CH-]C#N
Barrier: 64.6 ± 0.6 kcal/mol
Reaction energy: 45.2 ± 0.6 kcal/mol

Reactant: C=CC/C=C\C#N.[Cl-]
Product: C=CC/C=C/Cl.[C-]#N
Barrier: 74.3 ± 0.6 kcal/mol
Reaction energy: 40.3 ± 0.6 kcal/mol

Reactant: C=CC/C=C\C#N.[Cl-]
Product: C#CCC=C.Cl.[C-]#N
Barrier: 76.7 ± 0.6 kcal/mol
Reaction energy: 65.6 ± 0.6 kcal/mol

Reactant: C=CC/C=C\C#N.[Cl-]
Product: C=CCCl.[CH-]=CC#N
Barrier: 79.7 ± 0.6 kcal/mol
Reaction energy: 74.1 ± 0.6 kcal/mol

Reactant: C=C[O-].N#C/C=C\c1ccncc1
Product: C=CO.N#C/[C-]=C\c1ccncc1
Barrier: 8.0 ± 0.9 kcal/mol
Reaction energy: 7.3 ± 0.9 kcal/mol

Reactant: C=C(C)/C=C/C#N.[Cl-]
Product: C=C(C)Cl.[CH-]=CC#N
Barrier: 84.4 ± 0.6 kcal/mol
Reaction energy: 76.1 ± 0.6 kcal/mol

Reactant: C=C(C)/C=C/C#N.[Cl-]
Product: C#CC(=C)C.C#N.[Cl-]
Barrier: 90.0 ± 0.6 kcal/mol
Reaction energy: 37.9 ± 0.6 kcal/mol

Reactant: C=C(C)/C=C/C#N.[Cl-]
Product: C#CC.C=CC#N.[Cl-]
Barrier: 113.0 ± 0.6 kcal/mol
Reaction energy: 37.0 ± 0.6 kcal/mol

Reactant: C=CC(C)(C)C.C=[N+]([O-])[O-]
Product: [CH]N([O-])OC(C)C(C)(C)C
Barrier: 53.5 ± 0.7 kcal/mol
Reaction energy: 31.1 ± 0.7 kcal/mol

Reactant: C=CC(C)(C)C.C=[N+]([O-])[O-]
Product: C=[N+]([O-])CC([O-])C(C)(C)C
Barrier: 60.8 ± 0.8 kcal/mol
Reaction energy: -18.3 ± 0.7 kcal/mol

Reactant: CS/C=C/C#N.O=N[O-]
Product: CON=O.N#C/C=C/[S-]
Barrier: 21.6 ± 0.7 kcal/mol
Reaction energy: 0.1 ± 0.7 kcal/mol